Lowest calculated barriers found (electronic energies, gas phase; relative to the pair in contact; products in contact; from a machine-learned potential, ±0.6 kcal/mol)

# CCC(=O)F.O=P([O-])(O)O
* CCC(O)(F)OP(=O)([O-])O, barrier 40.4 kcal/mol, ΔE -5.6 kcal/mol
# CC#CCC(=O)F.[F-]
* C/C(F)=[C-]/CC(=O)F, barrier 10.6 kcal/mol, ΔE 4.5 kcal/mol
# CCC(=O)F.[O-]O
* C/C=C(/[O-])F.OO, barrier 0.3 kcal/mol, ΔE -14.2 kcal/mol
* C=C([O-])F.COO, barrier 63.2 kcal/mol, ΔE 5.7 kcal/mol
# O=C(F)COc1ccccc1.[O-]O
* OO.[O-]/C(F)=C\Oc1ccccc1, barrier 0.9 kcal/mol, ΔE -7.2 kcal/mol